Partners for C=CC(=O)COC(F)(F)F: lowest computed barriers found (electronic energies, gas phase; relative to separate molecules; from a machine-learned potential, ±1 kcal/mol)

nitrone: CN1CCC(C(=O)COC(F)(F)F)O1, barrier 4.9 kcal/mol, ΔE -32.5 kcal/mol
hydroxyborane: C/C=C(/COC(F)(F)F)OBO, barrier 11.6 kcal/mol, ΔE -55.0 kcal/mol
methanethiol: CSC/C=C(\O)COC(F)(F)F, barrier 19.4 kcal/mol, ΔE -17.6 kcal/mol
imidazole: FC(F)(F)OCC1=CC[C@H]2NC=N[C@H]2O1, barrier 26.7 kcal/mol, ΔE -8.2 kcal/mol
1,3-butadiene: C=CC1CC=C(COC(F)(F)F)OC1, barrier 27.3 kcal/mol, ΔE -26.1 kcal/mol
pyridine: FC(F)(F)OCC1=CC[C@H]2N=CC=C[C@H]2O1, barrier 33.6 kcal/mol, ΔE 2.7 kcal/mol
phosphine: O=C(CCP)COC(F)(F)F, barrier 45.0 kcal/mol, ΔE -25.6 kcal/mol